Computed reactions, easiest found (gas phase, no zero-point energy; reactants and products apart; from a machine-learned potential, ±0.6 kcal/mol)

From BC.CC(Cl)S(C)(=O)=O

| product | barrier (kcal/mol) | reaction energy (kcal/mol) | kind |
|---|---|---|---|
| CBCC(Cl)S(C)(=O)=O.[H][H] | 26.2 | 1.4 |  |
| BCC(Cl)S(C)(=O)=O.C | 37.7 | -1.5 |  |
| C[BH2-]C(C)(Cl)S(C)(=O)=[OH+] | 63.8 | 9.1 | addition |

From BC.C#CCC(C)Cl

| product | barrier (kcal/mol) | reaction energy (kcal/mol) | kind |
|---|---|---|---|
| C=C(BC)CC(C)Cl | 1.6 | -49.2 | addition |
| B/C(=C\C)CC(C)Cl | 15.1 | -39.4 |  |
| B/C=C(/C)CC(C)Cl | 41.5 | -41.4 |  |

From BC.NCCCCl

| product | barrier (kcal/mol) | reaction energy (kcal/mol) | kind |
|---|---|---|---|
| CBC(Cl)CCN.[H][H] | 24.0 | 0.7 |  |
| BC(N)CCCl.C | 33.2 | -0.3 |  |

From BC.CC(Cl)C(=O)O

| product | barrier (kcal/mol) | reaction energy (kcal/mol) | kind |
|---|---|---|---|
| CBO[C@H](O)[C@@H](C)Cl | 0.9 | -43.2 | addition |
| CBO[C@H](O)[C@H](C)Cl | 3.0 | -42.0 | addition |
| CBOC(=O)C(C)Cl.[H][H] | 17.4 | -24.8 |  |
| CBCC(Cl)C(=O)O.[H][H] | 23.4 | 2.3 |  |
| BO.CC(=O)C(C)Cl | 31.6 | -25.6 |  |
| BCC(Cl)C(=O)O.C | 34.5 | -0.7 |  |
| CBCl.CCC(=O)O | 46.1 | -42.6 |  |

From BC.CC(Cl)C1CC1

| product | barrier (kcal/mol) | reaction energy (kcal/mol) | kind |
|---|---|---|---|
| CBC(C)(Cl)C1CC1.[H][H] | 26.4 | 4.3 |  |
| CBC[C@H](C)[C@@H](C)Cl | 33.4 | -40.0 |  |
| BCC(Cl)C1CC1.C | 35.6 | -0.9 |  |

From C=P(C)(C)C.CCCl

| product | barrier (kcal/mol) | reaction energy (kcal/mol) | kind |
|---|---|---|---|
| CC(Cl)P(C)(C)(C)C | 32.1 | 1.2 | addition |
| CCCCl.CP(C)C | 58.3 | -26.7 |  |

From C=P(C)(C)C.ClCCC1CO1

| product | barrier (kcal/mol) | reaction energy (kcal/mol) | kind |
|---|---|---|---|
| CP1(C)(C)CCC(CCCl)O1 | 42.1 | -59.5 |  |

From C=P(C)(C)C.CC(Cl)Br

| product | barrier (kcal/mol) | reaction energy (kcal/mol) | kind |
|---|---|---|---|
| CC(Cl)(Br)P(C)(C)(C)C | 15.8 | -3.5 | addition |
| CC(C)(Cl)Br.CP(C)C | 45.0 | -30.3 |  |